Computed activation energies (gas phase, no zero-point energy; relative to separate molecules; closed-shell steps only)

OC1=C[CH2:1][C:2]12CCO2>>O/C(C=[CH2:1])=[C:2]1/CCO1
broken C1–C2
Ea = 132 ± 1 kJ/mol

OC1=CC[C:1]12[CH2:2][CH2:3][O:4]2>>OC1=CC[C:1]1=[O:4].[CH2:2]=[CH2:3]
broken C1–C2, C3–O4
Ea = 256 ± 1 kJ/mol

C1CC2(C[CH:2]=C2[OH:1])O1>>C1CC2(C[CH2:2]C2=[O:1])O1
broken O1–H3; formed C2–H3
Ea = 283 ± 1 kJ/mol

C1=[C:2]([OH:1])[C:3]2(C1)CCO2>>C(C[CH:3]1CCO1)=[C:2]=[O:1]
broken O1–H4, C2–C3; formed C3–H4
Ea = 317 ± 1 kJ/mol

CC1=C[CH2:1][O:2][C:3](F)(F)[O:4]1>>CC(C=[CH2:1])=[O:4].F[C:3](F)=[O:2]
broken C1–O2, C3–O4
Ea = 152 ± 3 kJ/mol

FC1(F)OCC=[C:2]([CH3:1])[O:3]1>>FC(F)(OCC=[C:2]=[CH2:1])[OH:3]
broken C1–H4, C2–O3; formed O3–H4
Ea = 342 ± 3 kJ/mol

C[C:1]1=[CH:2]CO[C:3](F)([F:4])[O:5]1>>C[C:1]#[C:2]CO[C:3](F)=[O:5].[FH:4]
broken C1–O5, C2–H6, C3–F4; formed F4–H6
Ea = 416 ± 3 kJ/mol

C[C@H](N)[O:3][C@@H:2](C)[NH:1]C>>C/[N:1]=[CH:2]/C.CC(N)[OH:3]
broken N1–H4, C2–O3; formed O3–H4
Ea = 218 ± 2 kJ/mol

CN[C@H](C)[O:1][C@H:2](C)[NH2:3]>>CNC(C)[OH:1].C[CH:2]=[NH:3]
broken O1–C2, N3–H4; formed O1–H4
Ea = 238 ± 2 kJ/mol

C[NH:1][C@H:2](C)[O:3][C@H:4](C)N>>C[CH:2]=[O:3].C[NH:1][CH:4](C)N
broken N1–C2, O3–C4; formed N1–C4
Ea = 245 ± 2 kJ/mol

CN[C@H](C)[O:1][C@@H:2](N)[CH3:3]>>CNC(C)[OH:1].N[CH:2]=[CH2:3]
broken O1–C2, C3–H4; formed O1–H4
Ea = 245 ± 2 kJ/mol

CN[C@H:1](C)[O:2][C@H:3](C)[NH2:4]>>CN[C:1]C.C[CH:3]=[O:2].[NH3:4]
broken C1–O2, C1–H5, C3–N4; formed N4–H5
Ea = 271 ± 2 kJ/mol

C[CH2:1][C:2](C)(N)/[N:3]=[N:4]\[SH:5]>>C/[CH:1]=[C:2](/C)N.[N:3]#[N:4].[SH2:5]
broken C1–H6, C2–N3, N4–S5; formed S5–H6
Ea = 37 ± 3 kJ/mol

CC[C:1](N)(/N=N\[SH:3])[CH3:2]>>CC/[C:1](N)=N/N=[S:3].[CH4:2]
broken C1–C2, S3–H4; formed C2–H4
Ea = 259 ± 3 kJ/mol

C=C1C[CH:1]2C1=NC(=[CH2:2])N2C>>C=C1C[C:1]2=C1N=C([CH3:2])N2C
broken C1–H3; formed C2–H3
Ea = 298 ± 3 kJ/mol

C=C1N=[C:1]2C(=C)CC2N1[CH3:2]>>C=C1[N-][C@H:1]2C(=C)C[C@H]2[N+]1=[CH2:2]
broken C2–H3; formed C1–H3
Ea = 354 ± 9 kJ/mol

C#C[C@@H]1N(N)[C@@:2](C)([OH:3])[S:1]1>>C#CC(N(N)[C:2](C)=[O:3])[SH:1]
broken S1–C2, O3–H4; formed S1–H4
Ea = 118 ± 3 kJ/mol

C#C[C@@H:1]1N(N)[C@@](C)(O)[S:2]1>>C#C/[CH:1]=[N+](\N)C(C)(O)[S-:2]
broken C1–S2
Ea = 139 ± 3 kJ/mol

C#C[C@H:1]1[S:2][C@:3](C)(O)[N:4]1N>>C#C/[CH:1]=[N:4]\N.C[C:3](O)=[S:2]
broken C1–S2, C3–N4
Ea = 157 ± 3 kJ/mol

C[C@]1(O)S[C@H:2](C#[CH:1])[N:3]1[NH2:4]>>CC(O)(S[CH:2]=C=[CH2:1])[N:3]=[NH:4]
broken C2–N3, N4–H5; formed C1–H5
Ea = 211 ± 3 kJ/mol

C=N[S:4]C[C:3]#[CH:2].CNBCC[CH3:1]>>C=N[S+:4]1C[C-:3]1[CH2:2][CH2:1]CCBNC
broken C1–H5; formed C1–C2, H5–C2, C3–S4
Ea = 313 ± 9 kJ/mol

CC[C:1]1([CH3:2])CN(N)CC[O:3]1>>CC[C:1](CN(N)CC[OH:3])=[CH2:2]
broken C1–O3, C2–H4; formed O3–H4
Ea = 298 ± 3 kJ/mol

C[CH2:1][C:2]1(C)CN(N)CC[O:3]1>>C/[CH:1]=[C:2](\C)CN(N)CC[OH:3]
broken C1–H4, C2–O3; formed O3–H4
Ea = 309 ± 3 kJ/mol

CC[C:1]1(C)[CH2:2]N(N)CC[O:3]1>>CC/[C:1](C)=[CH:2]\N(N)CC[OH:3]
broken C1–O3, C2–H4; formed O3–H4
Ea = 334 ± 3 kJ/mol

CCC1(C)CN(N)[CH2:1][CH2:2][O:3]1>>CCC(C)(CN(N)[CH:1]=[CH2:2])[OH:3]
broken C1–H4, C2–O3; formed O3–H4
Ea = 364 ± 3 kJ/mol

C[C:4]1=C[N:3]([NH:2][CH3:1])CCO1>>C[CH:4]1C=[N:3]CCO1.[CH2:1]=[NH:2]
broken C1–H5, N2–N3; formed C4–H5
Ea = 176 ± 3 kJ/mol

CN[N:1]1C=C(C)[O:2][CH2:3][CH2:4]1>>CN/[N:1]=C/C(C)=[O:2].[CH2:3]=[CH2:4]
broken N1–C4, O2–C3
Ea = 215 ± 3 kJ/mol

CN[N:1]1C=[C:2](C)O[CH2:3][CH2:4]1>>CN/[N:1]=C/[CH:2](C)O[CH:3]=[CH2:4]
broken N1–C4, C3–H5; formed C2–H5
Ea = 326 ± 3 kJ/mol

CN[N:1]1C=C(C)OC[CH2:2]1>>CN[NH+:1]1C=C(C)OC[CH-:2]1
broken C2–H3; formed N1–H3
Ea = 340 ± 3 kJ/mol

CNN1C=[C:1]([CH3:2])[O:3]CC1>>CNN(C=[C:1]=[CH2:2])CC[OH:3]
broken C1–O3, C2–H4; formed O3–H4
Ea = 350 ± 3 kJ/mol

CC[O:1][C:2]12OCNC1=CN[NH:3]2>>CC[OH:1].c1[nH][n:3][c:2]2c1NCO2
broken O1–C2, N3–H4; formed O1–H4
Ea = 185 ± 3 kJ/mol

CCO[C:1]12C(=CN[NH:2]1)NC[O:3]2>>CCO[c:1]1c(NC[OH:3])c[nH][n:2]1
broken C1–O3, N2–H4; formed O3–H4
Ea = 210 ± 3 kJ/mol

C[CH2:1][O:2][C:3]12NN[CH:4]=C1NCO2>>C1NC2=[C:3](NN[CH2:4]2)O1.C[CH:1]=[O:2]
broken C1–H5, O2–C3; formed C4–H5
Ea = 232 ± 3 kJ/mol

CCOC12OCNC1=C[NH:2][NH:1]2>>CCOC12OCNC1=C[N-:2][NH2+:1]2
broken N2–H3; formed N1–H3
Ea = 247 ± 3 kJ/mol

N[Si@:2]1(C[NH2:1])[C@H](O)[CH2:3]1>>N[Si@@:2]1([C@H](O)[CH3:3])C[NH:1]1
broken N1–H4, Si2–C3; formed N1–Si2, C3–H4
Ea = 177 ± 2 kJ/mol

NC[Si@:1]1(N)[CH2:2][C@H:3]1[OH:4]>>NC[Si:1](N)([CH:3]=[CH2:2])[OH:4]
broken Si1–C2, C3–O4; formed Si1–O4
Ea = 213 ± 2 kJ/mol

NC[Si@:1]1(N)[CH2:2][C@H:3]1[OH:4]>>NC[Si-:1]=[NH2+].[CH3:2][CH:3]=[O:4]
broken Si1–C2, Si1–C3, O4–H5; formed C2–H5
Ea = 272 ± 2 kJ/mol

NC[Si@]1(N)[CH2:1][C@H:2]1[OH:3]>>NC[Si](N)([CH3:1])[CH:2]=[O:3]
broken C1–C2, O3–H4; formed C1–H4
Ea = 288 ± 2 kJ/mol

C[C:1]1([OH:2])NCC[NH:3]1>>C[C:1](NCC[NH2:3])=[O:2]
broken C1–N3, O2–H4; formed N3–H4
Ea = 152 ± 2 kJ/mol

C[C:1]1([OH:2])NCC[NH:3]1>>C[C:1]1=[N:3]CCN1.[OH2:2]
broken C1–O2, N3–H4; formed O2–H4
Ea = 155 ± 2 kJ/mol

C[C:1]1(O)[NH:2]CC[NH:3]1>>C/[C:1](O)=[N:2]\CC[NH2:3]
broken C1–N3, N2–H4; formed N3–H4
Ea = 260 ± 2 kJ/mol

C[C:1]1(O)[NH:2]CC[NH:3]1>>C/[C:1](O)=[N:2]/CC[NH2:3]
broken C1–N3, N2–H4; formed N3–H4
Ea = 267 ± 2 kJ/mol

C1CN[C:2]([CH3:1])([OH:3])N1>>C1CN[C:2](=[O:3])N1.[CH4:1]
broken C1–C2, O3–H4; formed C1–H4
Ea = 290 ± 2 kJ/mol

O[C:2]1([CH3:1])NCC[NH:3]1>>O[C:2](NCC[NH2:3])=[CH2:1]
broken C1–H4, C2–N3; formed N3–H4
Ea = 302 ± 2 kJ/mol